Calculated start, saddle point and product (electronic energies, gas phase; ±0.02 eV)

CCC(CO)C(=O)F → CCC1COC1=O.F (loss of hydrogen fluoride)

Start (Å)
C -0.4 1.0 1.8
C -0.7 0.8 0.4
C -0.3 -0.6 -0.1
C 1.2 -0.7 -0.3
O 1.7 0.1 -1.3
C -1.0 -0.8 -1.5
O -1.8 -0.3 -2.0
F -0.4 -2.0 -2.0
H -0.7 2.0 2.2
H 0.7 1.0 2.0
H -0.9 0.3 2.5
H -1.8 0.9 0.2
H -0.2 1.6 -0.2
H -0.7 -1.3 0.5
H 1.4 -1.8 -0.4
H 1.7 -0.4 0.7
H 1.7 -0.4 -2.1

Saddle point (Å), 1.89 eV above the start
C -0.6 0.6 2.1
C -0.9 0.8 0.6
C -0.3 -0.4 -0.2
C 1.3 -0.4 -0.3
O 1.3 -0.3 -1.8
C -0.5 -0.2 -1.7
O -1.1 0.3 -2.5
F 0.0 -2.1 -2.2
H -1.0 1.4 2.7
H 0.5 0.6 2.3
H -1.0 -0.3 2.5
H -1.9 0.8 0.5
H -0.5 1.7 0.2
H -0.7 -1.3 0.1
H 1.8 -1.3 0.0
H 1.7 0.5 0.1
H 1.0 -1.3 -2.1

Product (Å), 0.27 eV from the start
C -0.7 0.8 2.2
C -0.9 1.0 0.7
C -0.6 -0.3 -0.0
C 0.9 -0.6 -0.3
O 0.8 -0.5 -1.7
C -0.6 -0.2 -1.6
O -1.4 0.1 -2.4
F 2.3 -2.3 -2.9
H -0.9 1.8 2.7
H 0.4 0.5 2.4
H -1.3 0.1 2.6
H -1.9 1.3 0.5
H -0.3 1.8 0.3
H -1.1 -1.1 0.3
H 1.3 -1.6 -0.0
H 1.6 0.1 0.1
H 1.7 -1.6 -2.7

Bond lengths, start to saddle to product (Å; atoms in order): O5–H17 0.96, 1.10, 1.78; C6–F8 1.36, 2.00, 3.82; O5–C6 2.87, 1.83, 1.39; F8–H17 2.63, 1.27, 0.93


CCC(C)(CP)PC → C=C(CC)CP.CP

Start (Å)
C 1.1 1.4 2.0
C 0.2 1.3 0.8
C 0.3 0.0 -0.1
C 1.8 -0.3 -0.4
C -0.5 0.3 -1.4
P -0.8 -1.1 -2.5
P -0.3 -1.4 1.0
C -2.1 -1.2 0.9
H 0.9 0.5 2.7
H 0.9 2.3 2.6
H 2.2 1.3 1.8
H 0.5 2.2 0.1
H -0.8 1.5 1.1
H 2.4 -0.5 0.5
H 2.2 0.6 -1.0
H 1.8 -1.2 -1.1
H 0.0 1.1 -1.9
H -1.5 0.7 -1.1
H 0.5 -1.2 -3.0
H -1.2 -0.4 -3.6
H -0.2 -2.4 -0.1
H -2.6 -2.0 1.4
H -2.4 -0.3 1.4
H -2.5 -1.2 -0.1

Saddle point (Å), 2.99 eV above the start
C 1.3 1.9 1.4
C 0.5 1.9 0.1
C 0.5 0.6 -0.6
C 1.4 -0.5 -0.2
C -0.3 0.6 -1.9
P -0.4 -1.1 -2.7
P -0.9 -1.1 1.3
C -2.1 -2.1 2.1
H 0.9 1.2 2.1
H 1.1 2.9 1.9
H 2.3 1.8 1.3
H 1.0 2.6 -0.6
H -0.5 2.2 0.2
H 0.8 -1.2 0.7
H 2.3 -0.2 0.4
H 1.6 -1.2 -1.0
H 0.2 1.3 -2.5
H -1.3 0.9 -1.7
H 0.9 -1.1 -3.4
H -1.0 -0.6 -3.9
H -1.0 -1.7 -0.0
H -1.8 -3.2 2.1
H -2.3 -1.8 3.1
H -3.1 -2.1 1.6

Product (Å), 0.91 eV from the start
C 1.7 2.0 1.3
C 0.8 1.9 0.1
C 0.9 0.6 -0.7
C 1.7 -0.4 -0.5
C -0.1 0.6 -1.9
P -0.1 -1.0 -2.8
P -1.4 -1.0 1.3
C -2.7 -2.1 2.1
H 1.5 1.2 2.0
H 1.5 2.9 1.8
H 2.7 1.9 1.0
H 0.9 2.7 -0.6
H -0.3 2.0 0.4
H -0.2 -1.6 1.9
H 2.4 -0.3 0.4
H 1.8 -1.3 -1.1
H 0.1 1.4 -2.6
H -1.1 0.7 -1.5
H 1.1 -0.9 -3.5
H -0.9 -0.5 -3.9
H -1.3 -1.8 0.1
H -2.5 -3.1 2.1
H -2.7 -1.7 3.2
H -3.6 -1.9 1.7

Changing bonds at start, saddle and product (Å; atoms numbered as listed): C3–P7 1.87, 2.84, 3.44; C4–H14 1.09, 1.27, 3.28; P7–H14 2.87, 1.81, 1.41